Calculated relative energies of isomers, kcal/mol (gas phase, no zero-point energy; best shapes found; from a machine-learned potential, ±0.5 kcal/mol)

| isomer | energy |
|---|---|
| C=N/C(=C\O)C(=O)CO | 0 |
| C=N/C(C=O)=C(/O)CO | 3 |
| C/N=C(\C=O)C(=O)CO | 5 |
| C=NC1(C(=O)CO)CO1 | 22 |

---

| isomer | energy |
|---|---|
| CC1=CCCC(C)=C1 | 0 |
| CC1=CC=CC(C)C1 | 2 |
| CC1=CC(C)CC=C1 | 2 |
| CC1=CCC[C@H]2C[C@@H]12 | 11 |
| CC1=CC[C@H]2[C@H](C)[C@@H]12 | 13 |